C#Cc1ccncc1 with 6 partners: lowest calculated barriers found (electronic energies, gas phase; relative to the pair in contact; products in contact; closed-shell steps only; machine-learned potential, ±3 kJ/mol)

- hydroxide → C#CC1=C=C[N-]C=C1.O (barrier 8 kJ/mol, reaction energy -9 kJ/mol)
- fluoride → FC=C=C1C=C[N-]C=C1 (barrier 36 kJ/mol, reaction energy -15 kJ/mol)
- methanethiolate → CSC=C=C1C=C[N-]C=C1 (barrier 28 kJ/mol, reaction energy -36 kJ/mol)
- borohydride → B.[CH-]=Cc1ccncc1 (barrier 72 kJ/mol, reaction energy 64 kJ/mol)
- azide ion → [N-]=[N+]=NC=C=C1C=C[N-]C=C1 (barrier 64 kJ/mol, reaction energy 32 kJ/mol)
- chloride → [CH-]=C1C=CN=CC=C1Cl (barrier 373 kJ/mol, reaction energy 291 kJ/mol)